Loss of isocyanic acid: 10 computed examples (gas phase, electronic energies; products apart; closed-shell steps only; ±0.03 eV)

(reaction energy, barrier; eV)
O=C(O)NC(=O)O | N=C=O.O=C(O)O | 0.94 | 3.05
NC(=O)N(C(N)=O)C(=O)O | N=C=O.NC(=O)N=C(O)O | 0.80 | 1.42
O=C(O)NB(O)O | N=C=O.OB(O)O | 1.34 | 1.94
CC#CN(C(N)=O)C(=O)O | CC=C=NC(=O)O.N=C=O | 0.60 | 2.37
CC#CN(C(N)=O)C(=O)O | CC#CN=C(O)O.N=C=O | 1.19 | 1.33
C#CCNC(=O)O | C=C=CO.N=C=O | 1.09 | 3.56
CC(C)(C)N(C(N)=O)C(=O)O | CC(C)(C)NC(=O)O.N=C=O | 0.38 | 2.13
COCNC(=O)O | COCO.N=C=O | 1.11 | 3.92
NC(=O)N(C(=O)O)C1CCC1 | N=C=O.OC(O)=NC1CCC1 | 1.63 | 1.57
CC1(N=C=O)NOCO1 | CC1=NOCO1.N=C=O | 0.11 | 1.48